Isomers by computed energy, kcal/mol (gas phase, electronic energies; best shapes found; from a machine-learned potential, ±0.6 kcal/mol)

| isomer | energy |
|---|---|
| C/C=C\C(=O)C(=O)C[Si](C)(C)C | 0.0 |
| C=CCC(=O)C(=O)C[Si](C)(C)C | 2.7 |
| C=CCC(=O)/C(O)=C/[Si](C)(C)C | 6.8 |
| C=CC(C=O)C(=O)C[Si](C)(C)C | 7.6 |

| isomer | energy |
|---|---|
| C=C(N)/C(C)=C(/C)CS | 0.0 |
| C[C@@H]1C(=N)C[C@@]1(C)CS | 0.2 |
| CC1=C(N)CC1(C)CS | 3.0 |
| CC(=C=N)C(C)(C)CS | 6.9 |

| isomer | energy |
|---|---|
| COC(O[SiH2]Br)SC=O | 0.0 |
| CO[C@@H]1O[SiH2]O[C@@H](Br)S1 | 0.5 |
| COC(O[SiH3])SC(=O)Br | 29.5 |
| COC(O[SiH3])C(=O)SBr | 30.9 |

| isomer | energy |
|---|---|
| C=CCC#CC(C)(C)N | 0.0 |
| C=CC/C=C1/NC1(C)C | 6.8 |
| CC1(C)C#CCCCN1 | 9.8 |
| C=CC1C=C1C(C)(C)N | 16.2 |